Easiest reactions found, calculated (electronic energies, gas phase; products apart; closed-shell steps only; from a machine-learned potential)

From CC(C)(CS)ON

| product | barrier (kcal/mol) | reaction energy (kcal/mol) |
|---|---|---|
| CC(C)(CS)[NH2+][O-] | 62 ± 2 | 11 ± 1 |
| CC(C)=CS.NO | 65 ± 1 | 17 ± 1 |
| C=S.CC(C)ON | 79 ± 1 | 29 ± 1 |

* * *

From C=NCC(=S)N([SiH2-])C(=[NH2+])CO

| product | barrier (kcal/mol) | reaction energy (kcal/mol) |
|---|---|---|
| C=NCC1(S)OCC(=[NH2+])N1[SiH2-] | 35 ± 1 | -8 ± 1 |

* * *

From CNC1CC(OC)=C1Cl

| product | barrier (kcal/mol) | reaction energy (kcal/mol) |
|---|---|---|
| C=C(OC)/C(Cl)=C/NC | 25 ± 1 | -13 ± 1 |
| C=C(OC)/C(Cl)=C\NC | 41 ± 1 | -10 ± 1 |
| C=N.COC1CC=C1Cl | 56 ± 1 | 23 ± 1 |
| C[NH2+]C1C=C(OC)[C-]1Cl | 64 ± 1 | 51 ± 1 |
| CN[C@@H]1CC(=O)[C@@]1(C)Cl | 70 ± 1 | -25 ± 1 |

* * *

From CO[C@@]12CC(=S)[C@]1(C)C2

| product | barrier (kcal/mol) | reaction energy (kcal/mol) |
|---|---|---|
| COC1=C(C)CC(=S)C1 | 55 ± 1 | -28 ± 1 |
| CO[C@]12C[C@@]1(C)[C@H]1S[C@H]12 | 60 ± 1 | 20 ± 1 |
| CO[C@@]12C=C(S)[C@]1(C)C2 | 70 ± 1 | 19 ± 1 |
| C=C1C(=S)CC1(C)OC | 71 ± 2 | -7 ± 1 |
| COC1(CC=S)C=C1C | 81 ± 1 | 22 ± 1 |